Calculated reactions, lowest barriers found (gas phase, electronic energies; products apart; ±0.013 eV)

Reactant: OC1[BH2-][SH+]1
Product: OCBS
Barrier: 0.43 eV
Reaction energy: -0.97 eV

Reactant: OC1[BH2-][SH+]1
Product: [OH+]=C[BH2-]S
Barrier: 0.53 eV
Reaction energy: 0.02 eV

Reactant: OC1[BH2-][SH+]1
Product: O.[BH2-]1C=[S+]1
Barrier: 1.45 eV
Reaction energy: 0.81 eV